Calculated reactions (gas phase, no zero-point energy; closed-shell steps only)

Reactions of C=C(OC(C)C)/C(C)=C/C
  CC1=C(OC(C)C)CC1C   barrier 180 ± 2 kJ/mol
  C/C=C(\C)C(C)=O.C=CC   barrier 194 ± 2 kJ/mol
  C#C/C(C)=C/C.CC(C)O   barrier 334 ± 2 kJ/mol
Reactions of CCOC(=O)/C=C/c1ccccc1
  C=C.O=C(O)/C=C/c1ccccc1   barrier 226 ± 2 kJ/mol
Reactions of COC(=O)/C=C/[Si](C)(C)C
  COC(O)=C=C[Si](C)(C)C   barrier 323 ± 3 kJ/mol
  C.COC(=O)C=C=[Si](C)C   barrier 422 ± 3 kJ/mol
Reactions of C[C@H]1[C@H]2N=NS[C@@]12Cl
  C/C=C\C(=S)Cl.N#N   barrier 123 ± 2 kJ/mol
  CC(Cl)c1cnns1   barrier 152 ± 9 kJ/mol
  C=CC1(Cl)C=NNS1   barrier 187 ± 2 kJ/mol
  C/C=C(Cl)\C=N/N=S   barrier 194 ± 9 kJ/mol